Computed reactions, easiest found (gas phase, no zero-point energy; reactants and products apart; closed-shell steps only; from a machine-learned potential)

Reactant: CN1C(F)CC1(C)C
Product: CN1C=CC1(C)C.F
Barrier: 41.7 ± 0.6 kcal/mol
Reaction energy: 25.7 ± 0.6 kcal/mol

Reactant: CN1C(F)CC1(C)C
Product: C/N=C\F.C=C(C)C
Barrier: 63.2 ± 2.1 kcal/mol
Reaction energy: 14.2 ± 0.6 kcal/mol

Reactant: CN1C(F)CC1(C)C
Product: C/N=C/F.C=C(C)C
Barrier: 65.6 ± 2.1 kcal/mol
Reaction energy: 15.0 ± 0.6 kcal/mol

Reactant: CN1C(F)CC1(C)C
Product: C=CF.CN=C(C)C
Barrier: 71.3 ± 2.1 kcal/mol
Reaction energy: 21.0 ± 0.6 kcal/mol

Reactant: CN1C(F)CC1(C)C
Product: C=NC(C)(C)CCF
Barrier: 71.8 ± 2.1 kcal/mol
Reaction energy: 0.5 ± 0.6 kcal/mol

---

Reactant: CSCOCCl.F[C@H]1O[C@@H]1F
Product: CSC[O+](CCl)[C@H](F)[C@H]([O-])F
Barrier: 52.9 ± 0.8 kcal/mol
Reaction energy: 29.2 ± 0.8 kcal/mol

Reactant: CSCOCCl.F[C@H]1O[C@@H]1F
Product: CSCOCO[C@H](F)[C@@H](F)Cl
Barrier: 56.5 ± 0.8 kcal/mol
Reaction energy: -26.2 ± 0.8 kcal/mol

Reactant: CSCOCCl.F[C@H]1O[C@@H]1F
Product: CS[C@@H](OCCl)[C@H]1O[C@@H]1F.F
Barrier: 89.2 ± 0.8 kcal/mol
Reaction energy: -7.6 ± 0.8 kcal/mol

---

Reactant: B[C@H]1CC[C@@]2(O)C=C1CC2
Product: B/C=C1\C=C(O)CC1.C=C
Barrier: 18.4 ± 0.7 kcal/mol
Reaction energy: -20.3 ± 0.7 kcal/mol

Reactant: B[C@H]1CC[C@@]2(O)C=C1CC2
Product: B[C@H]1CC[C@]23CC[C@]12CO3
Barrier: 66.6 ± 0.7 kcal/mol
Reaction energy: -7.6 ± 0.7 kcal/mol

Reactant: B[C@H]1CC[C@@]2(O)C=C1CC2
Product: B[C@H]1CC[C@@]2(O)C[C@@]13C[C@H]23
Barrier: 68.6 ± 2.1 kcal/mol
Reaction energy: -0.5 ± 0.7 kcal/mol

---

Reactant: C=C(CCO)C(=N)F
Product: C=C(C)C(=N)F.C=O
Barrier: 48.2 ± 0.6 kcal/mol
Reaction energy: 17.3 ± 0.6 kcal/mol

Reactant: C=C(CCO)C(=N)F
Product: C=C1CCOC1(N)F
Barrier: 69.4 ± 0.6 kcal/mol
Reaction energy: -8.4 ± 0.6 kcal/mol

Reactant: C=C(CCO)C(=N)F
Product: N=C(F)C1CCOC1
Barrier: 72.1 ± 0.6 kcal/mol
Reaction energy: -5.8 ± 0.6 kcal/mol

Reactant: C=C(CCO)C(=N)F
Product: C=CC(=C)C(=N)F.O
Barrier: 72.3 ± 0.6 kcal/mol
Reaction energy: 11.1 ± 0.6 kcal/mol

Reactant: C=C(CCO)C(=N)F
Product: N/C(F)=C1/CCOC1
Barrier: 74.2 ± 0.6 kcal/mol
Reaction energy: 3.9 ± 0.6 kcal/mol

Reactant: C=C(CCO)C(=N)F
Product: C=CCCO.N#CF
Barrier: 103.5 ± 0.6 kcal/mol
Reaction energy: 39.2 ± 0.6 kcal/mol

---

Reactant: Cl[C@]1(Br)OC[C@@H]1Br
Product: Br.ClC1=C(Br)CO1
Barrier: 40.9 ± 0.5 kcal/mol
Reaction energy: 25.3 ± 0.5 kcal/mol

Reactant: Cl[C@]1(Br)OC[C@@H]1Br
Product: Cl[C@]1(Br)O[C@@H]1CBr
Barrier: 50.4 ± 0.5 kcal/mol
Reaction energy: 2.5 ± 0.5 kcal/mol

Reactant: Cl[C@]1(Br)OC[C@@H]1Br
Product: O=C(Cl)C(Br)CBr
Barrier: 53.1 ± 0.5 kcal/mol
Reaction energy: -30.1 ± 0.5 kcal/mol

Reactant: Cl[C@]1(Br)OC[C@@H]1Br
Product: C=CBr.O=C(Cl)Br
Barrier: 59.7 ± 0.5 kcal/mol
Reaction energy: -1.8 ± 0.5 kcal/mol

Reactant: Cl[C@]1(Br)OC[C@@H]1Br
Product: ClC(Br)(Br)C1CO1
Barrier: 62.7 ± 0.6 kcal/mol
Reaction energy: 10.6 ± 0.5 kcal/mol

Reactant: Cl[C@]1(Br)OC[C@@H]1Br
Product: O=C(Br)C(Br)CCl
Barrier: 64.6 ± 0.5 kcal/mol
Reaction energy: -27.3 ± 0.5 kcal/mol

Reactant: Cl[C@]1(Br)OC[C@@H]1Br
Product: ClC1(Br)[OH+]C[C-]1Br
Barrier: 88.8 ± 0.5 kcal/mol
Reaction energy: 76.0 ± 0.5 kcal/mol

---

Reactant: C=C1CP1S
Product: C=C(C)P=S
Barrier: 34.4 ± 0.3 kcal/mol
Reaction energy: -20.6 ± 0.4 kcal/mol

Reactant: C=C1CP1S
Product: C#CCPS
Barrier: 58.4 ± 2.0 kcal/mol
Reaction energy: 7.1 ± 0.4 kcal/mol

Reactant: C=C1CP1S
Product: C=C1C=P1.S
Barrier: 66.1 ± 0.3 kcal/mol
Reaction energy: 39.6 ± 0.4 kcal/mol

---

Reactant: CCCC1(N=C=N)CN1
Product: CCC/C(CN)=N/C#N
Barrier: 33.3 ± 0.7 kcal/mol
Reaction energy: -18.3 ± 0.6 kcal/mol

Reactant: CCCC1(N=C=N)CN1
Product: CCC/C(C=N)=N/C=N
Barrier: 54.3 ± 0.7 kcal/mol
Reaction energy: -6.8 ± 0.6 kcal/mol

Reactant: CCCC1(N=C=N)CN1
Product: CCCC1=NC1.N=C=N
Barrier: 62.8 ± 0.6 kcal/mol
Reaction energy: 24.1 ± 0.6 kcal/mol

Reactant: CCCC1(N=C=N)CN1
Product: CCC/C(N=C=N)=N\C
Barrier: 66.8 ± 0.7 kcal/mol
Reaction energy: -13.0 ± 0.6 kcal/mol

Reactant: CCCC1(N=C=N)CN1
Product: CCCC1=CN1.N#CN
Barrier: 69.9 ± 0.6 kcal/mol
Reaction energy: 54.5 ± 0.6 kcal/mol

Reactant: CCCC1(N=C=N)CN1
Product: C=CC.N=C/N=C1\CN1
Barrier: 74.3 ± 0.6 kcal/mol
Reaction energy: 38.4 ± 0.6 kcal/mol

---

Reactant: CC1CC=C1O.CP(S)OC=S
Product: CC1=C(O)[C@H]([C@H](S)OP(C)S)C1
Barrier: 21.9 ± 0.8 kcal/mol
Reaction energy: -15.9 ± 0.8 kcal/mol

Reactant: CC1CC=C1O.CP(S)OC=S
Product: C[C@H]1C=C[C@@]1(O)SCOP(C)S
Barrier: 39.5 ± 0.9 kcal/mol
Reaction energy: -5.6 ± 0.9 kcal/mol

---

Reactant: CC=C=C/C(=C/CSN)OC
Product: C=C/C=C\C(=C\CSN)OC
Barrier: 72.7 ± 0.8 kcal/mol
Reaction energy: -11.6 ± 0.8 kcal/mol

---

Reactant: N#CSC#CSC=O
Product: [O-]/C=N\C#S#CC#[S+]
Barrier: 46.7 ± 0.6 kcal/mol
Reaction energy: 37.7 ± 0.6 kcal/mol

Reactant: N#CSC#CSC=O
Product: N#CSC#COC=S
Barrier: 48.3 ± 0.6 kcal/mol
Reaction energy: 22.6 ± 0.6 kcal/mol

---

Reactant: C#C/C=[O+]/[BH2-]C
Product: C#CCOBC
Barrier: 14.3 ± 0.4 kcal/mol
Reaction energy: -46.4 ± 0.4 kcal/mol

---

Reactant: [C-]#[N+]CNC=O
Product: [C-]#[N+]C/N=C/O
Barrier: 47.6 ± 0.4 kcal/mol
Reaction energy: 11.3 ± 0.4 kcal/mol

Reactant: [C-]#[N+]CNC=O
Product: N=C=O.[CH]N=C
Barrier: 78.7 ± 0.5 kcal/mol
Reaction energy: 37.3 ± 0.4 kcal/mol

Reactant: [C-]#[N+]CNC=O
Product: [CH]N1CNC1=O
Barrier: 97.3 ± 0.4 kcal/mol
Reaction energy: 37.1 ± 0.4 kcal/mol